Calculated barriers (electronic energies, gas phase; relative to separate molecules; closed-shell steps only; machine-learned potential)

{"reactant": "CN1N/C1=N\\F", "reactions_kcal_mol": [{"product": "CN1C(=N)N1F", "barrier": 22, "error": 2, "type": "[1,3] shift of a group"}, {"product": "C/N=N/C#N.F", "barrier": 62, "error": 1, "type": "loss of hydrogen fluoride"}]}

---

{"reactant": "C#CC(C)(C)[C@H](C)[C@H](Cl)CO", "reactions_kcal_mol": [{"product": "C=C=C(C)C.C=CC(Cl)CO", "barrier": 59, "error": 1}, {"product": "C[C@@H]1[C@H](Cl)COC=CC1(C)C", "barrier": 80, "error": 1}, {"product": "C#CC(C)(C)C(C)CCl.C=O", "barrier": 96, "error": 1, "type": "loss of formaldehyde"}]}

---

{"reactant": "C[C@@H](C[Si](C)(C)C)[C@H](C)Cl", "reactions_kcal_mol": [{"product": "C/C=C(/C)C[Si](C)(C)C.Cl", "barrier": 52, "error": 1, "type": "loss of hydrogen chloride"}, {"product": "C=CC(C)C[Si](C)(C)C.Cl", "barrier": 54, "error": 1, "type": "loss of hydrogen chloride"}, {"product": "CC(C)C(C)(Cl)[Si](C)(C)C", "barrier": 104, "error": 1}, {"product": "C/C=C(/C)Cl.C[Si](C)(C)C", "barrier": 113, "error": 1}]}

---

{"reactant": "COC1(N)CO1", "reactions_kcal_mol": [{"product": "COC(=N)CO", "barrier": 24, "error": 1}, {"product": "NC1(CO)CO1", "barrier": 44, "error": 1}, {"product": "COCC(N)=O", "barrier": 44, "error": 1}, {"product": "COC(=N)OC", "barrier": 54, "error": 1}, {"product": "CO.N=C1CO1", "barrier": 61, "error": 1, "type": "loss of methanol"}]}

---

{"reactant": "CCNO[C@]1(F)C[C@H]1C", "reactions_kcal_mol": [{"product": "CC=N.C[C@@H]1C[C@]1(O)F", "barrier": 66, "error": 1}, {"product": "CCNOC1=CC1C.F", "barrier": 69, "error": 1, "type": "loss of hydrogen fluoride"}]}

---

{"reactant": "C=C(CN)C(Br)(CC)CN", "reactions_kcal_mol": [{"product": "Br.C=C(CN)/C(=C\\N)CC", "barrier": 43, "error": 1, "type": "loss of hydrogen bromide"}, {"product": "Br.C=C(CN)/C(=C/N)CC", "barrier": 44, "error": 1, "type": "loss of hydrogen bromide"}, {"product": "C=N.CC/C(Br)=C(\\C)CN", "barrier": 56, "error": 1}, {"product": "C/C(CN)=C(/Br)CN.C=C", "barrier": 62, "error": 1, "type": "loss of ethylene"}, {"product": "CC[C@]1(Br)CNC[C@@H]1CN", "barrier": 101, "error": 1}, {"product": "C=CC(Br)(CC)CN.C=N", "barrier": 104, "error": 1}]}

---

{"reactant": "CO[C@](F)(CP)[C@@](C)(O)CN", "reactions_kcal_mol": [{"product": "CO/C(=C\\P)C(C)(O)CN.F", "barrier": 51, "error": 1, "type": "loss of hydrogen fluoride"}, {"product": "CO[C@@](O)(CP)[C@](C)(F)CN", "barrier": 66, "error": 1}, {"product": "C=C(CN)C(F)(CP)OC.O", "barrier": 72, "error": 1, "type": "loss of water"}, {"product": "C.COC(F)(CP)C(=O)CN", "barrier": 89, "error": 1, "type": "loss of methane"}, {"product": "CN.COC(F)(CP)C(C)=O", "barrier": 90, "error": 1, "type": "loss of methylamine"}]}

---

{"reactant": "CCC(C)(Br)CO", "reactions_kcal_mol": [{"product": "Br.C/C=C(/C)CO", "barrier": 43, "error": 1, "type": "loss of hydrogen bromide"}, {"product": "Br.C=C(CC)CO", "barrier": 44, "error": 1, "type": "loss of hydrogen bromide"}, {"product": "Br.CC/C(C)=C/O", "barrier": 48, "error": 1, "type": "loss of hydrogen bromide"}, {"product": "CCC(C)(O)CBr", "barrier": 52, "error": 1}, {"product": "C[C@H](Br)[C@H](C)CO", "barrier": 58, "error": 1}, {"product": "C/C=C(/C)CBr.O", "barrier": 73, "error": 1, "type": "loss of water"}, {"product": "C=O.CCC(C)Br", "barrier": 97, "error": 1, "type": "loss of formaldehyde"}]}

---

{"reactant": "P/C=C/CCS", "reactions_kcal_mol": [{"product": "C=CCP.C=S", "barrier": 44, "error": 1}, {"product": "SCCC1CP1", "barrier": 53, "error": 2}, {"product": "PCC1CCS1", "barrier": 54, "error": 2}, {"product": "P=CCCCS", "barrier": 69, "error": 1, "type": "[1,3] hydrogen shift"}, {"product": "C=C/C=C/P.S", "barrier": 72, "error": 1, "type": "loss of hydrogen sulfide"}]}

---

{"reactant": "CCC1=C(C)C1SS", "reactions_kcal_mol": [{"product": "CCC1C2S(=S)C12C", "barrier": 30, "error": 1}, {"product": "CC/C(C=S)=C(\\C)S", "barrier": 60, "error": 1}, {"product": "CC=C=C(C)CSS", "barrier": 60, "error": 1}]}

---

{"reactant": "CP1C(=N)OC1=S", "reactions_kcal_mol": [{"product": "CP=C=N.O=C=S", "barrier": 23, "error": 1, "type": "retro-[2+2] cycloaddition"}, {"product": "CP=C=S.N=C=O", "barrier": 33, "error": 1, "type": "retro-[2+2] cycloaddition"}]}

---

{"reactant": "FC1(OCl)PS1.NCC(=O)CCl", "reactions_kcal_mol": [{"product": "NC[C@]1(CCl)OP[C@@](F)(OCl)S1", "barrier": 31, "error": 1}]}